Calculated relative energies of isomers, kcal/mol (gas phase, no zero-point energy; best shapes found; ±0.5 kcal/mol)

C#CN=C=NC=C < C1=CCC2N=C2N=1 < [C]1C=CC2NC2=N1
0.0, 37.6, 41.1